Calculated reactions, lowest barriers found (gas phase, no zero-point energy; reactants and products apart; closed-shell steps only; machine-learned potential)

reaction, barrier, reaction energy (kJ/mol)
C/N=N/C#CC=S >> C[N-]N=C=C1C=[S+]1  136 ± 2  117 ± 2
C/N=N/C#CC=S >> CNN=C=C=C=S  238 ± 2  -55 ± 2
C/N=N/C#CC=S >> C/N=N/C1=C=CS1  259 ± 9  203 ± 9
C/N=N/C#CC=S >> C=NNC#CC=S  272 ± 2  -33 ± 2
N/C=C1/C=CNO1 >> N=C/C=C(\[O-])C=[NH2+]  78 ± 9  -93 ± 2
N/C=C1/C=CNO1 >> NCc1ccno1  294 ± 2  -113 ± 2
CCN(C)OC(C)OC >> C/C=N/C.COC(C)O  232 ± 3  -91 ± 3
CCN(C)OC(C)OC >> C=NCC.COC(C)O  245 ± 3  -74 ± 3
CCN(C)OC(C)OC >> C/C=N\C.COC(C)O  306 ± 3  -76 ± 3
CC1ON=C1Cl.C[C@H]1[BH2-][C@H]1C=[NH2+] >> CC1=C(Cl)N([C@H]2C[C@@H](C)[BH2-][NH2+]2)O1  168 ± 4  -125 ± 4
C=C1CC(N)(O)C1=O >> C=C1CC(=O)C1=O.N  177 ± 2  55 ± 2
C=C1CC(N)(O)C1=O >> CC(=C=O)CC(=N)O  222 ± 2  -55 ± 2
C=C1CC(N)(O)C1=O >> C=C1C=C(N)C1=O.O  259 ± 2  38 ± 2
C=C/C(=C/C)N(C)PC >> C=C/C(CC)=N\C.C=P  201 ± 3  123 ± 3
CCCC/C(C)=N/CC(=O)Cl >> CCCC/C(C)=N/C=C=O.Cl  219 ± 3  116 ± 3
CCCC/C(C)=N/CC(=O)Cl >> CCCC/C(C)=N/C(Cl)C=O  264 ± 3  49 ± 3
CCCC/C(C)=N/CC(=O)Cl >> C=NC(=C)CCCC.O=CCl  276 ± 3  136 ± 3
CCCC/C(C)=N/CC(=O)Cl >> CCCC/C(C)=N/C=C(/O)Cl  310 ± 3  63 ± 3
CCCC/C(C)=N/CC(=O)Cl >> C=C/C(C)=N/CC(=O)Cl.CC  402 ± 9  93 ± 3
CCCC/C(C)=N/CC(=O)Cl >> C=C.CC/C(C)=N/CC(=O)Cl  411 ± 9  112 ± 3
C/C(Cl)=C(N)/C(O)=C\N >> CC(Cl)/C(N)=C(/O)C=N  104 ± 3  -44 ± 3
C/C(Cl)=C(N)/C(O)=C\N >> C[C@]1(Cl)C(N)=C(O)[C@@H]1N  188 ± 3  6 ± 3
N=C=C(O)ON.O=C1CCSN1 >> N#C[C@](O)(ON)[C@]1(O)CCSN1  62 ± 4  -169 ± 4
COC1(N)COC1 >> CO.N=C1COC1  244 ± 2  73 ± 2
COC1(N)COC1 >> COCC(=N)OC  286 ± 2  -68 ± 2
COC1(N)COC1 >> C=C(N)OC.C=O  309 ± 2  15 ± 2
COC1(N)COC1 >> COCC1(N)CO1  311 ± 2  -2 ± 2
COC1(N)COC1 >> COC1=COC1.N  335 ± 2  108 ± 2
C=C(OC)[C@]1(OC)C(=S)[C@@H]1O >> C=C(OC)/C(OC)=C(\S)C=O  15 ± 3  -152 ± 3
C=C(OC)[C@]1(OC)C(=S)[C@@H]1O >> C=C(OC)/C(OC)=C(/[S-])C=[OH+]  46 ± 3  -18 ± 9
C=C(OC)[C@]1(OC)C(=S)[C@@H]1O >> C=O.CO/C(C)=C1\C(=S)C1O  235 ± 3  13 ± 3
CN(C)OC1C=NC1 >> C=N/C=C/ON(C)C  114 ± 2  -36 ± 2
CN(C)OC1C=NC1 >> C#N.C=CON(C)C  201 ± 9  -18 ± 2